Isomers, calculated energies in kcal/mol (gas phase, electronic energies; best shapes found)

C=C/C=C\C(=C)C(=O)OC  0.0
C=CC1C=C(C(=O)OC)C1  8.7 ± 0.4
COC(=O)[C@]12C[C@@H]3[C@H](C1)[C@@H]32  21.2 ± 0.4

---

C=C1C[C@H]2C[C@@H]1C2  0.0
C=C/C=C/CC=C  3.7 ± 0.3
C=CCC1C=CC1  15.7 ± 0.3
C[C@@H]1C[C@]12C=CC2  21.1 ± 0.3

---

C=C/C=C/C1CC1  0.0
C=C/C=C\C1CC1  3.0 ± 0.3
C=CCC1C=CC1  7.8 ± 0.3
C1=CC(C2CC2)C1  13.2 ± 0.3

---

CCC([SiH3])C(C)=O  0.0
CC/C([SiH3])=C(/C)O  9.6 ± 0.5
CCC([SiH2-])C(C)=[OH+]  41.7 ± 0.5

---

C=C(/C=C\COC)CC(=O)O  0.0
COCC1C=C(CC(=O)O)C1  4.8 ± 0.5
COC[C@@H]1C[C@@H]2CC(=O)O[C@@H]12  19.4 ± 0.5

---

CC(C)(F)C(=C=O)C(=O)Cl  0.0
CC(=O)/C(C(=O)Cl)=C(\C)F  3.6 ± 0.7
C[C@@]1(F)CC(=O)[C@H]1C(=O)Cl  6.3 ± 0.7
CC(C)(F)C1=C(Cl)OC1=O  26.4 ± 0.7

---

C=C1C(=N)ONC1C  0.0
C=C1C(=[NH2+])N([O-])C1C  13.4 ± 0.6
C=C1[C@@H](C)N2O[C@@]12N  26.5 ± 0.6

---

CC1CC(=O)OCN1  0.0
C=NC(C)CC(=O)O  4.1 ± 0.6
CC1C=C(O)OCN1  17.7 ± 0.6
C=C/C=C(/O)OCN  33.8 ± 0.6
CC1C=C([O-])OC[NH2+]1  48.7 ± 0.6

---

C/C(=C\C=O)C(C)(C)C  0.0
C=C(CC=O)C(C)(C)C  3.7 ± 0.4
C=C(/C=C/O)C(C)(C)C  10.0 ± 0.4
CC(C)(C)C1=CC(O)C1  16.7 ± 0.4

---

C=C(/C=C/CCl)N(C)C  0.0
C=C(/C=C\CCl)N(C)C  0.6 ± 0.6
CN(C)C1=CC(CCl)C1  3.0 ± 0.6